Calculated barriers (gas phase, electronic energies; machine-learned potential, ±0.6 kcal/mol)

reaction, barrier (kcal/mol)
O=C=C=NC1=NCNC1 >> C=NCN=C=NC=C=O  53.9
O=C=C=NC1=NCNC1 >> C=NC(C=N)N=C=C=O  64.7
O=C=C=NC1=NCNC1 >> O=C=C/N=C1/CNC=N1  70.0
O=C=C=NC1=NCNC1 >> O=C=C=NC1=NC[NH2+][CH-]1  71.4
O=C=C=NC1=NCNC1 >> C=NCC(=N)N=C=C=O  71.6